Easiest reactions found, calculated (gas phase, no zero-point energy; products apart; closed-shell steps only)

# C=CCC1=CCCC1S
- C[C@H]1CC2=CCC[C@@H]2S1: Ea = 220 ± 9 kJ/mol, ΔE -72 ± 3 kJ/mol
- C=CC[C@]12CCC[C@H]1S2: Ea = 222 ± 3 kJ/mol, ΔE -22 ± 3 kJ/mol
- S[C@H]1CC[C@@H]2CC=C[C@@H]21: Ea = 287 ± 3 kJ/mol, ΔE -66 ± 3 kJ/mol
- C=CC/C(C=S)=C/CC: Ea = 317 ± 3 kJ/mol, ΔE 57 ± 3 kJ/mol
- C=CC/C=C/CCC=S: Ea = 325 ± 3 kJ/mol, ΔE 82 ± 3 kJ/mol
- C=CC/C=C/C/C=C\S: Ea = 394 ± 9 kJ/mol, ΔE 84 ± 3 kJ/mol
- SC1CCC2=C1CCC2: Ea = 457 ± 3 kJ/mol, ΔE -63 ± 3 kJ/mol
# O=C(O)CC1=CCCC1C(F)(F)F
- C=C1CCCC1C(F)(F)F.O=C=O: Ea = 193 ± 4 kJ/mol, ΔE -5 ± 4 kJ/mol
- O=C(O)[C@H]1[C@H]2CC[C@H](C(F)(F)F)[C@H]21: Ea = 284 ± 4 kJ/mol, ΔE 38 ± 4 kJ/mol
- CC1=CCCC1C(F)(F)F.O=C=O: Ea = 316 ± 4 kJ/mol, ΔE -22 ± 4 kJ/mol
- O=C1C[C@H]2[C@@H](CC[C@@H]2C(F)(F)F)O1: Ea = 320 ± 4 kJ/mol, ΔE 22 ± 4 kJ/mol
- OC1(O)CC2=C(C(F)(F)F)CCC21: Ea = 323 ± 4 kJ/mol, ΔE 176 ± 4 kJ/mol
- O[C@H]1C=C2[C@@H](CC[C@H]2C(F)(F)F)O1: Ea = 357 ± 4 kJ/mol, ΔE 108 ± 4 kJ/mol
- O[C@H]1CC2=C(C(F)(F)F)CC[C@@H]2O1: Ea = 399 ± 9 kJ/mol, ΔE 101 ± 4 kJ/mol
# CC(=O)C1=CCCC1
- C=CC1(C(C)=O)CC1: Ea = 302 ± 8 kJ/mol, ΔE 103 ± 1 kJ/mol
- C/C(O)=C1/C=CCC1: Ea = 329 ± 1 kJ/mol, ΔE 43 ± 1 kJ/mol